Reactions found by calculation (gas phase, electronic energies; products apart, ions in contact; closed-shell steps only; machine-learned potential)

CC(=C(C)[CH2:2][OH:3])[CH3:1] → CC(C(C)=[CH2:2])=[CH2:1].[OH2:3] (loss of water): broken C1-H4, C2-O3; formed O3-H4; Ea = 66 ± 1 kcal/mol; energy change 7 ± 1 kcal/mol

C[C:1](C)=[C:2](C)[CH2:3][OH:4] → C[CH:1](C)[CH:2](C)[CH:3]=[O:4] (rearrangement): broken C3-H5, O4-H6; formed C1-H6, C2-H5; Ea = 68 ± 1 kcal/mol; energy change -11 ± 1 kcal/mol

C[C:1](C)=[C:2](C)C[OH:3] → C[CH:1](C)[C:2]1(C)C[O:3]1 (rearrangement): broken O3-H4; formed C1-H4, C2-O3; Ea = 70 ± 1 kcal/mol; energy change 7 ± 1 kcal/mol

CC(C)=[C:1](C)[CH2:2][OH:3] → CC(C)=[CH:1]C.[CH2:2]=[O:3] (loss of formaldehyde): broken C1-C2, O3-H4; formed C1-H4; Ea = 81 ± 2 kcal/mol; energy change 18 ± 1 kcal/mol

---

CC(C)C(C(Br)=[CH2:1])=[S:2] → CC(C)C1=C(Br)[CH2:1][S:2]1 (ring closure (ring of 4)): formed C1-S2; Ea = 27 ± 1 kcal/mol; energy change -2 ± 1 kcal/mol

C[CH:3](C)C(C(Br)=[CH2:1])=[S:2] → C[C:3]1(C)/C(=C(/Br)[CH3:1])[S:2]1 (rearrangement): broken C3-H4; formed C1-H4, S2-C3; Ea = 57 ± 2 kcal/mol; energy change 0 ± 1 kcal/mol

C[CH:3]([C:2](=S)C(Br)=[CH2:1])[CH3:4] → C[CH:3]=[CH2:4].S=[C:2]=C(Br)[CH3:1] (loss of propene): broken C2-C3, C4-H5; formed C1-H5; Ea = 66 ± 1 kcal/mol; energy change 30 ± 1 kcal/mol

---

C/N=C/[C:1](N(N)CO)([CH3:2])[Br:3] → C/N=C/[C:1](N(N)CO)=[CH2:2].[BrH:3] (loss of hydrogen bromide): broken C1-Br3, C2-H4; formed Br3-H4; Ea = 25 ± 1 kcal/mol; energy change 20 ± 1 kcal/mol

C[C:2](/C=N/[CH3:1])(N(N)CO)[Br:3] → C/[C:2](=C\N=[CH2:1])N(N)CO.[BrH:3] (loss of hydrogen bromide): broken C1-H4, C2-Br3; formed Br3-H4; Ea = 38 ± 1 kcal/mol; energy change 22 ± 1 kcal/mol

C/N=C/[C:1]([CH3:2])([Br:3])[N:4](N)CO → C/N=C/[C:1](=[CH2:2])[NH+:4](N)CO.[Br-:3] (loss of bromide): broken C1-Br3, C2-H5; formed N4-H5; Ea = 77 ± 1 kcal/mol; energy change 20 ± 1 kcal/mol

C/N=C/C(C)(Br)[N:1](N)[CH2:2][OH:3] → C/N=C/C(C)(Br)[NH:1]N.[CH2:2]=[O:3] (loss of formaldehyde): broken N1-C2, O3-H4; formed N1-H4; Ea = 83 ± 1 kcal/mol; energy change 20 ± 1 kcal/mol

---

CCC(C)[O:1][N:2](C)[CH2:3]CCl → C/[N:2]=[CH:3]\CCl.CCC(C)[OH:1] (fragmentation): broken O1-N2, C3-H4; formed O1-H4; Ea = 59 ± 1 kcal/mol; energy change -14 ± 1 kcal/mol

CCC(C)[O:1][N:2](CCCl)[CH3:3] → CCC(C)[OH:1].ClCC[N:2]=[CH2:3] (fragmentation): broken O1-N2, C3-H4; formed O1-H4; Ea = 63 ± 1 kcal/mol; energy change -17 ± 1 kcal/mol

CCC(C)[O:1][N:2](CCCl)[CH3:3] → CCC(C)[O:1][CH2:3][NH:2]CCCl (rearrangement): broken O1-N2, C3-H4; formed O1-C3, N2-H4; Ea = 83 ± 1 kcal/mol; energy change -32 ± 1 kcal/mol

CC[CH:1](C)[O:2]N(C)C[CH2:3]Cl → CC[C@H:1](C)[C@H:3](Cl)CN(C)[OH:2] (rearrangement): broken C1-O2, C3-H4; formed C1-C3, O2-H4; Ea = 103 ± 2 kcal/mol; energy change -7 ± 1 kcal/mol

---

CC(O)/C=C(/[S:1]C)[SH:2] → CC(O)/C=C(/[SH+:1]C)[S-:2] ([1,3] hydrogen shift): broken S2-H3; formed S1-H3; Ea = 36 ± 1 kcal/mol; energy change 28 ± 1 kcal/mol

CS/C([SH:1])=[CH:2]/C(C)O → CSC(=[S:1])[CH2:2]C(C)O ([1,3] hydrogen shift): broken S1-H3; formed C2-H3; Ea = 50 ± 1 kcal/mol; energy change -12 ± 1 kcal/mol

CS/C(=C/[CH:2](O)[CH3:3])[SH:1] → CSC(/C=[CH:2]/O)=[S:1].[CH4:3] (loss of methane): broken S1-H4, C2-C3; formed C3-H4; Ea = 57 ± 1 kcal/mol; energy change 4 ± 1 kcal/mol

CS/C(=C/[CH:2](O)[CH3:3])[SH:1] → CSC(/C=[CH:2]\O)=[S:1].[CH4:3] (loss of methane): broken S1-H4, C2-C3; formed C3-H4; Ea = 59 ± 1 kcal/mol; energy change -3 ± 1 kcal/mol

CS/[C:1](S)=[CH:2]/C(C)[OH:3] → CS[C@H:1](S)[C@H:2]1[C@H](C)[O:3]1 (rearrangement): broken O3-H4; formed C1-H4, C2-O3; Ea = 73 ± 1 kcal/mol; energy change 12 ± 1 kcal/mol

CC(O)/[CH:3]=C(\S)[S:2][CH3:1] → C[C@H](O)[C@@H:3](C(S)=[S:2])[CH3:1] ([1,3] shift of a group): broken C1-S2; formed C1-C3; Ea = 77 ± 2 kcal/mol; energy change -11 ± 1 kcal/mol

---

CC1(C(C(S)=[CH2:1])=[CH2:2])CC1 → CC1(C2=C(S)[CH2:1][CH2:2]2)CC1 (ring closure (ring of 4)): formed C1-C2; Ea = 39 ± 1 kcal/mol; energy change 4 ± 1 kcal/mol

C=C(C(=[CH2:1])[SH:2])C1(C)CC1 → C=C(C([CH3:1])=[S:2])C1(C)CC1 ([1,3] hydrogen shift): broken S2-H3; formed C1-H3; Ea = 53 ± 1 kcal/mol; energy change -5 ± 1 kcal/mol

C=C(S)C(=[CH2:1])[C:2]1(C)C[CH2:3]1 → C=C(S)C1=[C:2](C)C[CH2:3][CH2:1]1 ([1,3] shift of a group): broken C2-C3; formed C1-C3; Ea = 55 ± 2 kcal/mol; energy change -26 ± 1 kcal/mol

C=C(S)C(=[CH2:1])[C:2]1(C)[CH2:3][CH2:4]1 → C=C(S)/C([CH3:1])=[C:2](\C)[CH:3]=[CH2:4] (rearrangement): broken C2-C4, C3-H5; formed C1-H5; Ea = 61 ± 2 kcal/mol; energy change -8 ± 1 kcal/mol

C=C(S)[C:1](C1([CH3:3])CC1)=[CH2:2] → C=C(S)[C:1]1([CH3:2])C2(CC2)[CH2:3]1 (rearrangement): broken C3-H4; formed C1-C3, C2-H4; Ea = 78 ± 2 kcal/mol; energy change 14 ± 1 kcal/mol